Calculated reactions, lowest barriers found (gas phase, electronic energies; reactants and products apart; ±0.6 kcal/mol)

From O=CN(F)C(=O)O
1. O/C=N/F.O=C=O; activation energy 10.6 kcal/mol, ΔE = -6.0 kcal/mol  (loss of carbon dioxide)
2. O=CO/C(O)=N/F; activation energy 41.6 kcal/mol, ΔE = 15.2 kcal/mol  ([1,3] shift of a group)
3. O=C(O)O/C=N/F; activation energy 45.6 kcal/mol, ΔE = 9.5 kcal/mol  ([1,3] shift of a group)
4. O=C=O.O=CNF; activation energy 46.4 kcal/mol, ΔE = -3.4 kcal/mol  (loss of carbon dioxide)

From CC(C)C[N+](=O)[O-]
1. C=C(C)C.O=NO; activation energy 52.9 kcal/mol, ΔE = 17.9 kcal/mol
2. C=CC.C=[N+]([O-])O; activation energy 64.6 kcal/mol, ΔE = 41.5 kcal/mol  (loss of propene)
3. CC(C)CON=O; activation energy 64.9 kcal/mol, ΔE = 3.0 kcal/mol  ([1,2] shift of a group)
4. CC(C)/C=[N+](\[O-])O; activation energy 66.6 kcal/mol, ΔE = 12.9 kcal/mol  ([1,3] hydrogen shift)

From C=CNC(=O)O.C[Si@@]1(S)C[C@@H]1O
1. C=CNC(=O)O[Si](C)(S)CCO; activation energy 4.7 kcal/mol, ΔE = -72.1 kcal/mol
2. C[C@@H](NC(=O)O)S[Si@]1(C)C[C@@H]1O; activation energy 30.6 kcal/mol, ΔE = -20.3 kcal/mol  (addition)
3. C=CNC(=O)[C@@H](O)C[Si@](C)(O)S; activation energy 35.1 kcal/mol, ΔE = -73.3 kcal/mol
4. C[Si@@]1(SCCNC(=O)O)C[C@@H]1O; activation energy 51.2 kcal/mol, ΔE = -18.8 kcal/mol  (addition)
5. C=CNC(=O)O[C@H]1C[Si@@]1(C)S.O; activation energy 52.9 kcal/mol, ΔE = -3.7 kcal/mol
6. C[Si@@]1(S)C[C@@H]1OCCNC(=O)O; activation energy 56.4 kcal/mol, ΔE = -13.9 kcal/mol  (addition)

From C1=C(C2=CN2)C1.C=C1BC=NO1
1. C=C1ON=C[BH-]1C1[NH+]=C1C1=CC1; activation energy -1.0 kcal/mol, ΔE = -25.3 kcal/mol  (addition)

From N/C(F)=N/C(=O)Cl
1. NC(F)(Cl)N=C=O; activation energy 20.5 kcal/mol, ΔE = 2.3 kcal/mol  ([1,3] shift of a group)
2. N=C(F)NC(=O)Cl; activation energy 46.6 kcal/mol, ΔE = -3.4 kcal/mol  ([1,3] hydrogen shift)

From C[C@@]1(N)C[C@@H]1C#CC#N
1. CC(=N)CC=C=CC#N; activation energy 30.0 kcal/mol, ΔE = -10.7 kcal/mol
2. C=C(N)CCC#CC#N; activation energy 50.1 kcal/mol, ΔE = -8.2 kcal/mol
3. C[C@@]12C[C@@H]1/C(=C\C#N)N2; activation energy 71.9 kcal/mol, ΔE = -6.8 kcal/mol
4. CC1(N)CC1=C=C=C=N; activation energy 99.4 kcal/mol, ΔE = 40.1 kcal/mol  ([1,5] hydrogen shift)

From N[C@@H](O)[C@@H]1OCSC1=O
1. N.O=CC1OCSC1=O; activation energy 41.3 kcal/mol, ΔE = 14.4 kcal/mol  (loss of ammonia)
2. N=CC1OCSC1=O.O; activation energy 59.1 kcal/mol, ΔE = 15.3 kcal/mol  (loss of water)

From C=CO/C(N)=N/C(C)(C)S
1. C#C.CC(C)(S)NC(N)=O; activation energy 49.1 kcal/mol, ΔE = 15.0 kcal/mol  (loss of acetylene)
2. C.C=COC(=N)/N=C(\C)S; activation energy 67.0 kcal/mol, ΔE = 18.2 kcal/mol  (loss of methane)
3. C.C=CO/C(N)=N/C(C)=S; activation energy 72.8 kcal/mol, ΔE = 5.2 kcal/mol  (loss of methane)